Isomers, calculated energies in kcal/mol (gas phase, no zero-point energy; best shapes found; ±0.6 kcal/mol)

C=C1SCC2CC=C1C2  0.0
CC1=C2C=CC(CS1)C2  2.7
C=C1SC[C@H]2C[C@@]13C[C@H]23  16.7
C[C@]12SC[C@@H]3CC=C1[C@@H]32  19.9
C[C-]1[S+]=CC2CC=C1C2  33.4

C=CC(C=C=N)CO  0.0
NC#CC1CCOC1  3.1
C=CC(C#CN)CO  10.7
C[C@H]1C(=C=N)[C@@H]1CO  12.4
C=C/C(=C\[C]N)CO  23.7
NC1=C2[C@H](C1)[C@@H]2CO  43.4